Calculated reactions, lowest barriers found (electronic energies, gas phase; reactants and products apart)

product, barrier, reaction energy (kcal/mol)

From O=C1CCC(O)N=C1F
N=C(F)C(=O)CCC=O	50.0 ± 0.7	6.1 ± 0.6
O=C1CCC(/N=C/F)O1	72.0 ± 0.6	-8.5 ± 0.6
OC1=CCC(O)N=C1F	73.4 ± 0.6	5.8 ± 0.6
O.O=C1CC=CN=C1F	75.2 ± 0.6	15.2 ± 0.6
OC1=NC(F)=C(O)CC1	77.7 ± 2.1	-0.8 ± 0.6
CCC1N=C(F)C(=O)O1	87.2 ± 0.6	-8.8 ± 0.6
CCC(=O)/C(F)=N\C=O	93.8 ± 0.6	7.1 ± 0.6

* * *

From C/C=N/C(=N)SN
CC1N=C(SN)N1	37.0 ± 0.5	13.8 ± 0.5
CCN=C=N.N=S	59.5 ± 0.5	44.5 ± 2.1
C=CNC(=N)SN	70.6 ± 0.5	0.7 ± 0.5
CC#N.N[C]SN	71.4 ± 0.6	27.9 ± 0.5

* * *

From NC(C=O)C1=CC1
NC=C=CCC=O	53.5 ± 0.5	-21.1 ± 0.5
O[C@@H]1N[C@@H]1C1=CC1	61.1 ± 0.5	16.6 ± 0.5
C#CC.N=CC=O	61.3 ± 0.5	-0.3 ± 0.5
N/C(=C/O)C1=CC1	66.5 ± 0.6	0.7 ± 0.5
N[C@@H]1CO[C@H]2C=C12	73.2 ± 0.5	16.0 ± 0.5
N[C@@H]1CO[C@@H]2C=C12	73.3 ± 0.5	15.8 ± 0.5
O=CC1NC12CC2	81.1 ± 2.1	-8.8 ± 0.5

* * *

From C=NC(=C)C1(F)C=CC1
C=C/C=C(/F)C(=C)N=C	31.6 ± 0.7	-10.6 ± 0.7
FC1(C2=NCC2)C=CC1	38.1 ± 0.6	2.3 ± 0.6
C=C=NCC1C=C(F)C1	40.6 ± 0.7	4.5 ± 0.6
C=C1NC[C@@H]2C=C[C@]12F	46.2 ± 0.7	-16.3 ± 0.6
C=C1N(C)[C@@H]2C=C[C@]12F	57.5 ± 0.6	11.2 ± 0.6
C=N[C@@]1(C)[C@@H]2C=C[C@@]21F	64.3 ± 0.7	25.2 ± 0.6

* * *

From C=NC1(CN=O)OCCN1C
C=NOC/N=C1\OCCN1C	22.3 ± 0.8	-23.7 ± 0.8
C=NCCO/C(CN=O)=N/C	43.2 ± 0.8	5.6 ± 0.8
C=N/C(=C\N=O)N(C)CCO	52.4 ± 0.8	3.6 ± 0.8
C=NC1(/C=N\O)OCCN1C	61.8 ± 0.8	-11.5 ± 0.8
CN1CCOC12C=NON2C	72.5 ± 0.8	3.1 ± 0.8

* * *

From C=CNCF.O=C1C2NP12
O[C@@]1(C/C=N/CF)[C@H]2NP21	21.4 ± 0.7	-23.0 ± 0.7
[O-]C1=C[NH+]=PCC1NCF	40.3 ± 0.7	-50.1 ± 0.7